Calculated start, saddle point and product (electronic energies, gas phase; from a machine-learned potential, ±1.4 kcal/mol)

C[C@@H]1O[C@@]12CC[C@H](F)C2 → CC(=O)[C@@H]1CC[C@H](F)C1

Reactant (Å):
C 1.6 -0.3 2.1
C 0.2 -0.5 1.7
O -0.1 -1.7 1.0
C -0.2 -0.5 0.3
C -1.6 -0.1 -0.2
C -1.3 0.9 -1.3
C -0.1 0.3 -2.0
F -0.5 -0.8 -2.8
C 0.8 -0.2 -0.9
H 1.8 -0.8 3.0
H 2.3 -0.6 1.4
H 1.8 0.8 2.4
H -0.6 -0.2 2.4
H -2.1 -1.0 -0.6
H -2.2 0.3 0.6
H -2.1 1.0 -2.0
H -1.0 1.9 -0.9
H 0.5 1.0 -2.7
H 1.5 0.6 -0.6
H 1.3 -1.1 -1.1

Transition state (Å), 59 kcal/mol above it:
C 1.5 -1.1 1.9
C 0.0 -0.8 1.6
O -0.8 -1.8 1.8
C -0.2 -0.1 0.3
C -1.5 -0.1 -0.3
C -1.3 1.0 -1.4
C 0.1 0.8 -1.9
F 0.1 -0.2 -2.8
C 0.9 0.4 -0.6
H 1.6 -1.5 2.9
H 1.8 -1.9 1.2
H 2.1 -0.3 1.8
H -0.2 0.1 2.3
H -1.7 -1.0 -0.8
H -2.3 0.0 0.4
H -2.0 0.9 -2.2
H -1.5 2.0 -1.0
H 0.5 1.7 -2.4
H 1.4 1.3 -0.2
H 1.6 -0.3 -0.8

Product (Å), at -22 kcal/mol:
C 1.5 -1.2 2.0
C 0.2 -1.1 1.3
O -0.6 -2.1 1.5
C -0.2 0.1 0.5
C -1.5 0.0 -0.1
C -1.4 1.0 -1.3
C -0.0 0.7 -1.8
F -0.1 -0.4 -2.7
C 0.8 0.3 -0.6
H 1.6 -2.0 2.7
H 2.3 -1.3 1.2
H 1.7 -0.2 2.5
H -0.1 0.9 1.2
H -1.7 -1.0 -0.5
H -2.3 0.3 0.5
H -2.1 0.9 -2.1
H -1.4 2.1 -0.9
H 0.4 1.5 -2.5
H 1.5 1.1 -0.4
H 1.4 -0.5 -0.9

Bond lengths, start to saddle to product (Å; atoms in order): C2–H13 1.09, 1.13, 2.10; O3–C4 1.43, 2.32, 2.39; C4–H13 2.18, 2.03, 1.09